Isomers by computed energy, kJ/mol (electronic energies, gas phase; best shapes found)

C=NNCC(=C)C(C)S < C/N=N/[C@H]1C[C@H]1[C@H](C)S < C=NN[C@H]1C[C@H]1[C@H](C)S < [CH]NN[C@H]1C[C@H]1[C@H](C)S
0, 12 ± 3, 19 ± 3, 193 ± 3

O=CC1=CCO[SiH2]CC1 < CC(=O)C1(C=O)CC[SiH2]1 < O=C[C@]12CC[Si@H]1[C@H]2CO < O=C[C@]1([C@@H]2CO2)CC[SiH2]1 < O=C=C(CC[SiH3])C1CO1
0, 103 ± 3, 219 ± 3, 234 ± 3, 267 ± 3

C[N-]N1BC[NH+]=C1 < BCN/C=N/N=C < C/N=N\C1BCN1
0, 29 ± 2, 131 ± 2

N/C=C(/C=C=C=O)N=O < N/C=C(\N=O)C1=CC1=O < O=NC1=C=CC(=O)NC1 < NCC(=C=C=C=O)N=O < O=NC1C#CC(=O)NC1
0, 31 ± 3, 51 ± 9, 80 ± 3, 118 ± 3